Calculated reactions (electronic energies, gas phase; relative to separate molecules; closed-shell steps only; machine-learned potential)

**C=C(C)C1=COC1(C)CC**
1. C=C(C)/C(C=O)=C(/C)CC; barrier 28.9 ± 0.4 kcal/mol
2. C=C(C)/C(C=O)=C(\C)CC; barrier 28.9 ± 0.4 kcal/mol
3. C=C.C=C(C)C1=C(C)OC1; barrier 64.3 ± 0.4 kcal/mol
4. CC(C)=C1[C@H]2CC[C@]1(C)O2; barrier 66.5 ± 2.0 kcal/mol
5. C#CC(=C)C.CCC(C)=O; barrier 75.8 ± 2.1 kcal/mol

---

**CN1[C@@](C)(Cl)[C@@]1(Cl)C(F)=C=S**
1. CN1C(=S)C(F)=C(Cl)C1(C)Cl; barrier 22.9 ± 0.8 kcal/mol
2. CN1C(Cl)=C(F)C(=S)C1(C)Cl; barrier 29.2 ± 0.8 kcal/mol
3. C=NC(C)(Cl)/C(Cl)=C(/F)C=S; barrier 29.9 ± 0.8 kcal/mol
4. C[C@@]1(Cl)N2CC(S)=C(F)[C@@]21Cl; barrier 49.2 ± 0.8 kcal/mol

---

**C[C@H](N)[C@H](C)/C=C/O**
1. C/C=C\CO.CC=N; barrier 59.3 ± 0.6 kcal/mol
2. C[C@H](N)[C@H](C)CC=O; barrier 62.7 ± 0.6 kcal/mol
3. C[C@@H]1C[C@@H](O)N[C@H]1C; barrier 73.2 ± 0.6 kcal/mol
4. C/C=C(C)/C=C/O.N; barrier 76.2 ± 0.6 kcal/mol
5. C[C@H]1[C@H](C)N[C@H]1CO; barrier 79.4 ± 0.6 kcal/mol
6. CC/C=C/O.CC=N; barrier 101.9 ± 0.6 kcal/mol

---

**O=CC1(BO)CC1**
1. CCC(BO)=C=O; barrier 58.0 ± 2.1 kcal/mol
2. C=C/C(BO)=C\O; barrier 60.1 ± 0.5 kcal/mol
3. OBC1CC1.[C-]#[O+]; barrier 92.3 ± 0.5 kcal/mol

---

**CO[C@](C#N)(CCF)[C@H](C)N**
1. C=O.CC(N)C(=C=N)CCF; barrier 60.6 ± 0.8 kcal/mol
2. CC=N.COC(=C=N)CCF; barrier 60.9 ± 0.8 kcal/mol
3. CO[C@@]1(CCF)C(=N)N[C@H]1C; barrier 84.3 ± 0.8 kcal/mol

---

**CC(=O)OP.CC(C)/N=C/S**
1. CC(C)N(C=S)C(C)(O)OP; barrier 12.4 ± 0.8 kcal/mol
2. CC(C)=N[C@H](S)[C@@](C)(O)OP; barrier 49.9 ± 0.8 kcal/mol
3. CC(C)=N[C@H](S)[C@](C)(O)OP; barrier 50.7 ± 0.8 kcal/mol

---

**COC(S)NC=O**
1. COC=S.N=CO; barrier 29.9 ± 0.5 kcal/mol
2. CO.O=CNC=S; barrier 44.3 ± 0.5 kcal/mol
3. COC=S.NC=O; barrier 48.2 ± 0.5 kcal/mol
4. CO.O=C/N=C/S; barrier 53.5 ± 0.5 kcal/mol
5. CO/C=N/C=O.S; barrier 61.5 ± 0.5 kcal/mol

---

**C[C@H]1C[C@@H]([C@@H](O)N=O)N1C#N**
1. CC(C/C=C(/O)N=O)N=C=N; barrier 44.0 ± 0.8 kcal/mol
2. C=CC[C@H](N=C=N)[C@@H](O)N=O; barrier 44.4 ± 0.8 kcal/mol
3. C[C@H]1C[C@@H](/C(O)=N\O)N1C#N; barrier 64.6 ± 0.8 kcal/mol
4. C=CC.N#C/N=C\C(O)N=O; barrier 68.3 ± 0.8 kcal/mol

---

**CC1(F)NN=C(F)O1**
1. C/C(F)=[NH+]\N=C(/[O-])F; barrier 21.7 ± 0.6 kcal/mol
2. C/C(F)=[NH+]/N=C(\[O-])F; barrier 23.5 ± 0.6 kcal/mol
3. Cc1nnc(F)o1.F; barrier 39.1 ± 0.6 kcal/mol
4. C=C1NN=C(F)O1.F; barrier 44.9 ± 0.6 kcal/mol

---

**FCCC1CCCO1**
1. C=CC1CCCO1.F; barrier 62.9 ± 0.6 kcal/mol
2. OCCC/C=C\CF; barrier 66.6 ± 0.6 kcal/mol
3. OCCC/C=C/CF; barrier 67.5 ± 0.6 kcal/mol
4. OCC/C=C/CCF; barrier 83.0 ± 0.6 kcal/mol
5. C=CCC(O)CCF; barrier 85.4 ± 0.6 kcal/mol
6. O=CCCCCCF; barrier 87.6 ± 2.1 kcal/mol
7. CCCC(=O)CCF; barrier 88.6 ± 2.1 kcal/mol
8. C1C[C@H]2C[C@@H]1CO2.F; barrier 89.4 ± 0.6 kcal/mol

---

**C=CO[C@]1(C)CPCO[C@@H]1C**
1. CC1=CPCOC1C.CC=O; barrier 44.6 ± 0.8 kcal/mol
2. C=CO[C@](C)(CP=C)[C@@H](C)O; barrier 60.4 ± 0.8 kcal/mol
3. C[C@H]1OCP2C[C@@]1(C)O[C@H]2C; barrier 65.3 ± 0.8 kcal/mol
4. C=COC(C)(C=C)CPCO; barrier 73.7 ± 0.8 kcal/mol
5. C[C@H]1OCP2CCO[C@]1(C)C2; barrier 81.7 ± 0.8 kcal/mol

---

**CC(S)C=N.NC(=O)C1C=N1**
1. C[C@H](C=N)S[C@@](N)(O)[C@H]1C=N1; barrier 33.1 ± 0.8 kcal/mol
2. C/C(S)=C\N[C@](N)(O)[C@H]1C=N1; barrier 40.3 ± 0.8 kcal/mol
3. C[C@H](S)[C@H](N)O/C(N)=C1C=N\1; barrier 46.1 ± 0.8 kcal/mol